Calculated reactions, lowest barriers found (electronic energies, gas phase; relative to separate molecules; products apart, ions in contact)

From C#CN/C(N)=C\C(N)O

| product | reaction energy (kJ/mol) | barrier (kJ/mol) |
|---|---|---|
| C#C[N-]/C([NH3+])=C\C(N)O | 132 ± 3 | 203 ± 3 |
| C=C=[NH+]/C([NH-])=C\C(N)O | 142 ± 3 | 219 ± 3 |
| C#CN/C(N)=C\C=N.O | 44 ± 3 | 227 ± 3 |
| C#CNC(=N)CC(N)O | -48 ± 3 | 257 ± 3 |
| NC1=CC(N)OC[C]N1 | 48 ± 3 | 258 ± 3 |
| NC1=NC=C[C@@H]1[C@H](N)O | -199 ± 3 | 326 ± 3 |

From C/C=C1/OS1.C=C(N)PF

| product | reaction energy (kJ/mol) | barrier (kJ/mol) |
|---|---|---|
| CCC1(C/C(N)=P\F)OS1 | -174 ± 3 | 125 ± 3 |

From O=C=NOC1(C=O)C=C1S

| product | reaction energy (kJ/mol) | barrier (kJ/mol) |
|---|---|---|
| O=C=NO/C(C=C=S)=C/O | -64 ± 3 | 100 ± 3 |
| O=C1NOC(C=C=S)=CO1 | -153 ± 3 | 111 ± 3 |
| N#C[O-].O=CC(=O)C=C=[SH+] | 62 ± 9 | 135 ± 3 |
| O=CC1=C(S)C1C(=O)N=O | 37 ± 9 | 137 ± 9 |
| O=C[C@@]12ONC(=O)[C@@H]1C2=S | -85 ± 3 | 159 ± 3 |
| O=CC1=CC1(S)C(=O)N=O | 67 ± 9 | 176 ± 9 |
| O=C=NO.O=CC1=CC1=S | 70 ± 3 | 197 ± 3 |
| O=C=NOC(C=O)C=C=S | -82 ± 3 | 224 ± 3 |